Loss of formic acid, calculated (gas phase, electronic energies; products apart; closed-shell steps only; ±0.5 kcal/mol)

(barrier, reaction energy; kcal/mol)
- CSC(C)(C#N)OC=O → C=C(C#N)SC.O=CO: 45, 10
- COC(O)O[SiH2]C → CO[SiH2]C.O=CO: 76, 2
- O=C(O)C1C=CCC=C1 → O=CO.c1ccccc1: 53, -8
- C=CC(C)(CCC)OCO → C/C=C(\C)CCC.O=CO: 41, -13